Calculated start, saddle point and product (gas phase, electronic energies; from a machine-learned potential, ±1.9 kJ/mol)

C#CC(CC#CC)(OC)OC → C=C=C1CC(OC)(OC)C1=C

Start (Å)
C 0.372 -0.760 0.124
O 0.900 -2.049 -0.116
C 1.277 -2.345 -1.448
O 0.297 -0.611 1.501
C 1.548 -0.595 2.174
C -1.071 -0.682 -0.386
C 1.219 0.286 -0.497
C 1.891 1.144 -1.012
C -1.685 0.628 -0.198
C -2.187 1.715 -0.054
C -2.787 3.031 0.133
H 0.427 -2.307 -2.132
H 2.052 -1.664 -1.804
H 1.665 -3.358 -1.428
H 1.312 -0.545 3.232
H 2.130 0.282 1.888
H 2.116 -1.498 1.963
H -1.620 -1.450 0.159
H -1.082 -0.943 -1.444
H 2.473 1.912 -1.460
H -2.030 3.811 0.057
H -3.547 3.221 -0.623
H -3.254 3.107 1.112

Saddle point (Å), 189 kJ/mol above the start
C 0.071 -0.949 0.388
O 0.904 -1.854 -0.267
C 0.931 -1.757 -1.679
O 0.299 -1.072 1.746
C 1.620 -0.738 2.154
C -1.452 -1.077 0.157
C 0.183 0.508 -0.075
C 0.770 1.594 -0.332
C -1.613 0.372 -0.115
C -2.141 1.494 -0.332
C -1.684 2.797 -0.577
H -0.052 -1.942 -2.116
H 1.285 -0.777 -2.000
H 1.619 -2.525 -2.019
H 1.624 -0.811 3.237
H 1.866 0.282 1.856
H 2.345 -1.430 1.731
H -1.972 -1.448 1.036
H -1.696 -1.694 -0.706
H 1.707 2.098 -0.448
H -0.453 2.532 -0.538
H -1.878 3.198 -1.568
H -1.869 3.527 0.206

Product (Å), -49 kJ/mol from the start
C 0.192 -0.829 0.389
O 0.983 -1.772 -0.272
C 0.957 -1.717 -1.685
O 0.391 -1.000 1.751
C 1.718 -0.746 2.188
C -1.339 -0.806 0.129
C 0.263 0.639 -0.073
C 1.246 1.493 -0.352
C -1.212 0.689 -0.156
C -2.069 1.651 -0.372
C -2.917 2.625 -0.582
H -0.044 -1.910 -2.078
H 1.303 -0.752 -2.056
H 1.625 -2.499 -2.030
H 1.715 -0.903 3.262
H 2.003 0.288 1.978
H 2.424 -1.427 1.717
H -1.922 -1.083 1.003
H -1.651 -1.388 -0.735
H 2.282 1.197 -0.273
H 1.029 2.502 -0.678
H -3.240 2.877 -1.583
H -3.321 3.201 0.240

Bond lengths, start to saddle to product (Å; atoms in order): C11–H21 1.09, 1.26, 3.95; C7–C9 2.94, 1.80, 1.48; C8–H21 4.86, 1.55, 1.08


COC(C)(OC)c1ccc(Cl)cc1 → C=O.CO/C(C)=C1\C=CC(Cl)=CC1 (loss of formaldehyde)

Start (Å)
C -0.046 0.892 -0.060
O -0.737 0.965 -1.304
C -0.113 0.307 -2.389
O -0.878 1.530 0.868
C -1.142 2.904 0.620
C 1.312 1.572 -0.161
C 0.018 -0.554 0.406
C -1.189 -1.250 0.508
C -1.213 -2.578 0.901
C -0.014 -3.219 1.194
Cl -0.034 -4.884 1.669
C 1.195 -2.548 1.107
C 1.201 -1.213 0.711
H 0.083 -0.743 -2.162
H -0.808 0.367 -3.222
H 0.822 0.791 -2.677
H -1.434 3.069 -0.415
H -0.279 3.526 0.865
H -1.964 3.169 1.277
H 1.190 2.560 -0.598
H 1.995 1.008 -0.792
H 1.751 1.669 0.829
H -2.109 -0.736 0.272
H -2.144 -3.119 0.982
H 2.115 -3.062 1.343
H 2.150 -0.699 0.646

Saddle point (Å), 255 kJ/mol above the start
C -0.037 1.015 0.465
O -0.328 0.821 -1.660
C 0.354 -0.098 -2.227
O -1.172 1.642 0.814
C -1.358 2.978 0.353
C 1.193 1.852 0.319
C -0.033 -0.367 0.636
C -1.229 -1.055 1.002
C -1.287 -2.415 1.029
C -0.126 -3.174 0.691
Cl -0.208 -4.896 0.859
C 1.019 -2.585 0.277
C 1.053 -1.145 0.089
H 0.843 -0.915 -1.211
H -0.181 -0.913 -2.728
H 1.327 0.158 -2.672
H -1.236 3.020 -0.727
H -0.671 3.665 0.843
H -2.377 3.236 0.621
H 1.051 2.629 -0.424
H 2.043 1.253 0.013
H 1.426 2.317 1.280
H -2.093 -0.472 1.282
H -2.185 -2.933 1.329
H 1.891 -3.177 0.044
H 2.049 -0.717 0.121

Product (Å), 154 kJ/mol from the start
C 0.106 0.952 0.569
O -0.564 1.349 -2.586
C -1.010 0.309 -2.163
O -1.095 1.489 0.946
C -1.397 2.805 0.496
C 1.215 1.894 0.244
C 0.213 -0.397 0.545
C -0.935 -1.226 0.862
C -0.898 -2.570 0.776
C 0.330 -3.232 0.362
Cl 0.275 -4.963 0.244
C 1.452 -2.565 0.083
C 1.529 -1.068 0.186
H 1.904 -0.682 -0.767
H -1.896 0.279 -1.511
H -0.557 -0.661 -2.412
H -1.337 2.875 -0.590
H -0.738 3.544 0.949
H -2.415 2.996 0.820
H 1.024 2.415 -0.697
H 2.156 1.362 0.149
H 1.327 2.643 1.028
H -1.844 -0.730 1.167
H -1.759 -3.176 1.011
H 2.343 -3.100 -0.217
H 2.300 -0.817 0.923

Bond lengths, start to saddle to product (Å; atoms in order): C1–O2 1.42, 2.15, 3.25; C3–H14 1.09, 1.39, 3.38; C13–H14 3.12, 1.34, 1.09


CC#CC(CC)(OC)OC → C=O.CC=C=C(CC)OC (loss of formaldehyde)

Start (Å)
C -0.320 -0.421 -0.592
O -1.697 -0.618 -0.523
C -2.140 -1.383 0.588
O 0.255 -1.708 -0.753
C 1.664 -1.783 -0.670
C -0.078 0.443 -1.825
C 0.197 0.233 0.636
C 0.631 0.792 1.613
C 1.150 1.467 2.797
C -0.728 1.814 -1.743
H -1.920 -0.868 1.525
H -3.215 -1.479 0.470
H -1.680 -2.368 0.594
H 2.027 -1.409 0.289
H 1.914 -2.835 -0.767
H 2.151 -1.230 -1.476
H -0.476 -0.129 -2.664
H 0.998 0.544 -1.966
H 1.472 0.745 3.544
H 2.001 2.095 2.539
H 0.384 2.099 3.243
H -0.532 2.382 -2.652
H -1.805 1.720 -1.622
H -0.337 2.380 -0.899

Saddle point (Å), 188 kJ/mol above the start
C -0.593 0.062 -0.568
O -1.799 -0.523 -0.558
C -2.089 -1.293 0.601
O 0.504 -1.463 -0.979
C 1.560 -1.743 -0.285
C -0.379 0.839 -1.834
C 0.024 0.478 0.609
C 1.049 0.218 1.300
C 1.879 0.641 2.451
C -1.266 2.076 -1.903
H -2.078 -0.662 1.490
H -3.078 -1.710 0.446
H -1.354 -2.090 0.703
H 1.588 -0.851 0.695
H 1.524 -2.644 0.338
H 2.535 -1.541 -0.741
H -0.592 0.158 -2.656
H 0.673 1.112 -1.888
H 2.184 -0.218 3.047
H 2.779 1.148 2.106
H 1.317 1.324 3.083
H -1.111 2.601 -2.844
H -2.317 1.801 -1.836
H -1.039 2.762 -1.089

Product (Å), 42 kJ/mol from the start
C -0.432 0.184 -0.364
O -1.670 -0.382 -0.287
C -1.896 -1.186 0.856
O 0.218 -2.572 -2.226
C 1.072 -2.264 -1.433
C -0.269 0.979 -1.623
C 0.509 0.037 0.546
C 1.488 -0.082 1.410
C 1.716 0.832 2.580
C -1.257 2.138 -1.707
H -1.780 -0.599 1.769
H -2.913 -1.555 0.773
H -1.197 -2.023 0.883
H 2.195 -0.899 1.293
H 1.120 -2.712 -0.429
H 1.851 -1.525 -1.675
H -0.421 0.297 -2.463
H 0.756 1.344 -1.670
H 1.676 0.274 3.515
H 2.702 1.293 2.520
H 0.966 1.618 2.608
H -1.136 2.676 -2.645
H -2.280 1.772 -1.652
H -1.099 2.838 -0.888

Bond lengths, start to saddle to product (Å; atoms in order): C1–O4 1.42, 1.92, 3.39; C5–H14 1.09, 1.33, 3.25; C8–H14 2.92, 1.34, 1.09